Isomers, calculated energies in kcal/mol (gas phase, no zero-point energy; best shapes found; machine-learned potential, ±0.6 kcal/mol)

isomer,energy
COC(OC=O)N(C)C,0.0
COC(O)N(C)CC=O,8.6
CN(C)C(O)OCC=O,9.3